Addition, calculated barrier and reaction energy (electronic energies, gas phase; relative to separate molecules; closed-shell steps only; ±0.8 kcal/mol)

barrier, reaction energy in kcal/mol
C/C(F)=C\S.CC(C)=NC=S | CC(C)(C/C(F)=C\S)/N=C\S | 44.1 | -13.6
CC(=O)N=[N+]=[N-].c1ccoc1 | C/C([O-])=N/[N+](=N)c1ccco1 | 57.2 | 9.2
CNC(C)CO.N=NCC(=O)F | C[C@@H](CO)N(C)[C@](O)(F)CN=N | 31.3 | -1.0
C1=CCSC=C1.S=CCCOCl | ClOC/C=C\SC1C=CCSC1 | 27.3 | -18.2
C#CCCC(=O)N=[N+]=[N-].CS | C#CCCC(O)(N=[N+]=[N-])SC | 38.2 | -1.1
C=COC.CC(=O)N=[N+]=[N-] | C=C(N=[N+]=[N-])OC(C)OC | 37.4 | 1.5
CC(=N)CC=S.SC1=C(Cl)OC1 | CC(=N)CCSC1(Cl)OCC1=S | 11.2 | -29.5
N#CC(=S)CF.Nc1on(F)osc1N | N=C1SON(F)OC1(N)/N=C/C(=S)CF | 34.4 | -12.3
BrC#CC1=CC1.C=CC(=S)NN | C=C/C(=N\N)S/C(=C/Br)C1=CC1 | 29.5 | -34.6
N#CC#CNS.SCC1=NC1 | SCC1(/N=C/C#CNS)C=N1 | 42.5 | -3.7